Calculated reactions, lowest barriers found (electronic energies, gas phase; products apart)

reactant: C[C@H](F)[C@@](N)(S)CC=O
product: C[C@H](F)[C@@]([NH3+])([S-])CC=O
barrier: 108 ± 3 kJ/mol
reaction energy: 47 ± 3 kJ/mol

reactant: C[C@H](F)[C@@](N)(S)CC=O
product: C=CO.CC(F)C(N)=S
barrier: 157 ± 3 kJ/mol
reaction energy: 47 ± 3 kJ/mol

reactant: C[C@H](F)[C@@](N)(S)CC=O
product: CC(F)/C(N)=C/C=O.S
barrier: 170 ± 3 kJ/mol
reaction energy: 19 ± 3 kJ/mol

reactant: C[C@H](F)[C@@](N)(S)CC=O
product: CC(F)C(=N)CC=O.S
barrier: 186 ± 3 kJ/mol
reaction energy: 63 ± 3 kJ/mol

reactant: C[C@H](F)[C@@](N)(S)CC=O
product: C=CO.CC(F)C(=N)S
barrier: 188 ± 3 kJ/mol
reaction energy: 101 ± 3 kJ/mol

reactant: C[C@H](F)[C@@](N)(S)CC=O
product: C[C@H](F)[C@@]1(S)C[C@@H](O)N1
barrier: 223 ± 3 kJ/mol
reaction energy: 42 ± 3 kJ/mol

reactant: C[C@H](F)[C@@](N)(S)CC=O
product: C=CC(N)(S)CC=O.F
barrier: 270 ± 3 kJ/mol
reaction energy: 71 ± 3 kJ/mol


reactant: C=CCCCPN
product: CC1CCCP1N
barrier: 161 ± 2 kJ/mol
reaction energy: -102 ± 2 kJ/mol

reactant: C=CCCCPN
product: C=CC.C=CPN
barrier: 242 ± 2 kJ/mol
reaction energy: 94 ± 2 kJ/mol

reactant: C=CCCCPN
product: C1CCNPCC1
barrier: 265 ± 2 kJ/mol
reaction energy: -47 ± 2 kJ/mol

reactant: C=CCCCPN
product: NP1CCCCC1
barrier: 333 ± 2 kJ/mol
reaction energy: -113 ± 2 kJ/mol

reactant: C=CCCCPN
product: NPCC1CCC1
barrier: 334 ± 9 kJ/mol
reaction energy: 13 ± 2 kJ/mol

reactant: C=CCCCPN
product: C=CCCC.N=P
barrier: 379 ± 2 kJ/mol
reaction energy: 131 ± 2 kJ/mol


reactant: S=C(S)C1=CC1
product: C=CC1=C(S)S1
barrier: 116 ± 2 kJ/mol
reaction energy: -3 ± 2 kJ/mol

reactant: S=C(S)C1=CC1
product: C=C1[CH-][S+]=C1S
barrier: 192 ± 9 kJ/mol
reaction energy: 55 ± 9 kJ/mol


reactant: C[C@H](NO)C(=S)[C@](N)(Cl)CO
product: CC(NO)C(=S)C(=N)CO.Cl
barrier: 123 ± 3 kJ/mol
reaction energy: 63 ± 3 kJ/mol

reactant: C[C@H](NO)C(=S)[C@](N)(Cl)CO
product: C/C=C(/S)C(N)(Cl)CO.N=O
barrier: 214 ± 3 kJ/mol
reaction energy: 135 ± 3 kJ/mol

reactant: C[C@H](NO)C(=S)[C@](N)(Cl)CO
product: CC(=N)C(=S)C(N)(Cl)CO.O
barrier: 272 ± 3 kJ/mol
reaction energy: -119 ± 3 kJ/mol